Partners for C#CC/C=C/C=C: lowest computed barriers found (gas phase, no zero-point energy; relative to separate molecules; closed-shell steps only; from a machine-learned potential, ±0.6 kcal/mol)

| partner | products | barrier (kcal/mol) | reaction energy (kcal/mol) |
|---|---|---|---|
| hydrogen bromide | C#CCC(Br)/C=C\C | 23.1 | -18.2 |
| phenol | C#CC[C@H]1[C@H](C=C)[C@H]2C=C[C@@H]1C(O)=C2 | 36.8 | +4.0 |
| dimethylborane | C#CCC(CC=C)B(C)C | 5.8 | -27.4 |
| phosphine | C#CCC(P)/C=C\C | 33.9 | -21.4 |
| formic acid | C#CC[C@H]1C=CC[C@@H](O)O1 | 34.2 | -11.3 |
| hydrogen cyanide | C#CCC1C=CCC=N1 | 26.4 | -24.5 |
| methyl hydroperoxide | C#CC[C@H](O)[C@H](C=C)OC | 27.2 | -70.8 |
| silane | C#CCC/C=C\C[SiH3] | 33.2 | -27.6 |
| ammonia | C#CC/C=C/CCN | 55.9 | -10.9 |
| hydroxylamine | C#CCC(/C=C\C)ON | 48.8 | -14.3 |
| vinyl alcohol | C#CC[C@H]1C=CC[C@H](O)C1 | 26.3 | -41.6 |
| methanol | C=C/C=C/CC(=C)OC | 47.5 | -35.1 |